Computed reactant, transition state and product (gas phase, no zero-point energy; machine-learned potential, ±0.7 kcal/mol)

CC(=O)NCC(=O)/C=C\Br → C/C(O)=N\CC(=O)/C=C\Br ([1,3] hydrogen shift)

Start (Å)
C 0.542 -0.380 2.689
C 0.580 0.321 1.553
C 1.283 -0.048 0.304
O 2.081 -0.956 0.218
C 0.974 0.808 -0.923
Br 1.340 -2.037 3.005
N -0.391 1.263 -1.015
C -1.487 0.472 -1.237
C -1.239 -1.013 -1.316
O -2.596 0.961 -1.338
H -0.005 -0.019 3.547
H 0.015 1.245 1.539
H 1.286 0.237 -1.796
H 1.617 1.689 -0.868
H -0.590 2.248 -0.996
H -0.406 -1.259 -1.973
H -2.146 -1.484 -1.677
H -1.005 -1.407 -0.326

Saddle point (Å), 42.6 kcal/mol above the start
C 0.839 -0.462 2.527
C 0.783 0.280 1.415
C 1.401 -0.034 0.106
O 2.167 -0.958 -0.073
C 1.035 0.896 -1.043
Br 1.688 -2.112 2.726
N -0.364 1.252 -1.091
C -1.404 0.452 -1.094
C -1.465 -1.025 -0.953
O -2.448 1.193 -1.217
H 0.356 -0.140 3.436
H 0.216 1.200 1.475
H 1.377 0.425 -1.965
H 1.605 1.819 -0.912
H -1.429 2.028 -1.232
H -0.492 -1.490 -1.076
H -2.165 -1.424 -1.682
H -1.846 -1.259 0.041

Product (Å), 9.6 kcal/mol from the start
C 0.820 -0.143 2.748
C 0.867 0.479 1.568
C 1.364 -0.069 0.284
O 1.992 -1.101 0.191
C 1.032 0.767 -0.943
Br 1.346 -1.902 3.104
N -0.341 1.248 -0.925
C -1.270 0.411 -1.145
C -1.196 -1.054 -1.429
O -2.549 0.845 -1.105
H 0.432 0.350 3.626
H 0.475 1.488 1.537
H 1.272 0.171 -1.824
H 1.692 1.637 -0.942
H -2.502 1.785 -0.895
H -0.194 -1.361 -1.708
H -1.898 -1.307 -2.220
H -1.487 -1.603 -0.534

Changing bonds at start, saddle and product (Å; atoms numbered as listed): N7–H15 1.01, 1.33, 2.23; O10–H15 2.41, 1.32, 0.97


C=CCC(=O)/C=C\C1CO1 → C=CCC(=O)/C=C\C(C)=O

Start (Å)
C 0.568 1.501 -0.436
C 0.604 0.163 -0.347
C 0.089 -0.625 0.796
O -0.241 -0.123 1.854
C -0.024 -2.122 0.567
C -0.009 2.443 0.535
C 0.726 3.672 0.862
O -0.374 3.712 -0.036
C -1.158 -2.426 -0.367
C -1.016 -3.001 -1.559
H 0.980 1.976 -1.318
H 1.022 -0.400 -1.170
H 0.910 -2.494 0.141
H -0.186 -2.586 1.538
H -0.701 2.055 1.266
H 1.695 3.845 0.409
H 0.557 4.136 1.825
H -2.146 -2.137 -0.025
H -1.868 -3.194 -2.194
H -0.042 -3.302 -1.925

Saddle point (Å), 61.1 kcal/mol above the start
C 0.732 1.483 -0.773
C 0.734 0.169 -0.514
C 0.145 -0.410 0.708
O -0.176 0.276 1.665
C -0.100 -1.905 0.699
C 0.120 2.571 0.074
C 1.013 3.144 1.103
O -0.538 3.512 -0.593
C -1.277 -2.221 -0.179
C -1.203 -2.923 -1.308
H 1.150 1.849 -1.703
H 1.135 -0.522 -1.244
H 0.788 -2.416 0.322
H -0.286 -2.213 1.726
H -0.622 2.095 0.775
H 1.293 4.185 0.999
H 1.053 2.684 2.080
H -2.230 -1.818 0.143
H -2.080 -3.109 -1.910
H -0.264 -3.337 -1.652

Product (Å), -25.2 kcal/mol from the start
C 0.912 1.408 -0.828
C 0.493 0.158 -0.608
C -0.377 -0.193 0.542
O -0.791 0.653 1.308
C -0.729 -1.660 0.701
C 0.555 2.620 -0.011
C 1.297 2.839 1.276
O -0.221 3.424 -0.476
C -1.582 -2.134 -0.438
C -1.214 -3.076 -1.306
H 1.526 1.618 -1.697
H 0.769 -0.636 -1.288
H 0.194 -2.244 0.732
H -1.250 -1.764 1.651
H 1.304 1.933 1.875
H 0.837 3.655 1.826
H 2.330 3.100 1.038
H -2.549 -1.656 -0.544
H -1.864 -3.383 -2.111
H -0.255 -3.570 -1.222

Changing bonds at start, saddle and product (Å; atoms numbered as listed): C6–H15 1.08, 1.13, 2.14; C7–O8 1.42, 2.33, 2.39; C7–H15 2.19, 1.97, 1.09


CNc1sc(O)nc1C → CNc1sc(=O)[nH]c1C ([1,3] hydrogen shift)

Start (Å)
C -0.026 -2.295 -1.224
N 0.125 -1.748 0.124
C 0.465 -0.389 0.171
S 2.149 0.074 0.059
C 1.645 1.713 0.231
O 2.570 2.685 0.196
N 0.383 1.921 0.383
C -0.308 0.718 0.338
C -1.793 0.739 0.481
H 0.926 -2.216 -1.745
H -0.786 -1.776 -1.815
H -0.285 -3.350 -1.152
H -0.695 -1.925 0.686
H 2.086 3.511 0.311
H -2.216 -0.255 0.351
H -2.081 1.115 1.462
H -2.231 1.400 -0.265

Saddle point (Å), 41.6 kcal/mol above the start
C 0.168 -2.417 -1.128
N 0.055 -1.680 0.128
C 0.438 -0.338 0.085
S 2.157 0.040 -0.131
C 1.777 1.705 0.063
O 2.414 2.816 0.016
N 0.499 1.930 0.303
C -0.294 0.788 0.300
C -1.755 0.882 0.570
H 1.218 -2.475 -1.413
H -0.387 -1.956 -1.950
H -0.191 -3.432 -0.973
H -0.859 -1.777 0.545
H 1.092 3.102 0.262
H -2.275 -0.009 0.222
H -1.952 1.000 1.637
H -2.176 1.744 0.056

Product (Å), -7.9 kcal/mol from the start
C 0.175 -2.386 -1.176
N 0.041 -1.669 0.089
C 0.466 -0.338 0.077
S 2.176 0.009 -0.154
C 1.906 1.756 0.087
O 2.749 2.621 0.030
N 0.574 1.924 0.345
C -0.237 0.785 0.317
C -1.694 0.936 0.578
H 1.224 -2.405 -1.463
H -0.396 -1.932 -1.991
H -0.154 -3.413 -1.034
H -0.892 -1.744 0.467
H 0.222 2.854 0.498
H -2.220 0.009 0.359
H -1.894 1.201 1.617
H -2.120 1.714 -0.056

Changing bonds at start, saddle and product (Å; atoms numbered as listed): O6–H14 0.96, 1.37, 2.58; N7–H14 2.33, 1.31, 1.01